Loss of methanol: 12 computed examples (gas phase, no zero-point energy; products apart; closed-shell steps only)

barrier, reaction energy in eV
CONC/C(C)=N/SC=O | C/C(C=N)=N\SC=O.CO | 2.44 ± 0.03 | -1.00 ± 0.03
COC(C)SOC(C)(C)F | C=CSOC(C)(C)F.CO | 3.02 ± 0.03 | 0.88 ± 0.03
COC/C=C/OCS | C=C=COCS.CO | 3.28 ± 0.02 | 1.31 ± 0.02
COC(=O)/C(C)=C(/S)C=O | CC1=C(S)C(=O)C1=O.CO | 3.33 ± 0.03 | 1.32 ± 0.03
O=C(CO)C(O)CCO | CO.O=C1OCCC1O | 3.40 ± 0.02 | 0.11 ± 0.02
COC(=O)S | CO.O=C=S | 1.74 ± 0.02 | 0.07 ± 0.02
COC(=O)C(O)OC | CO.COC(O)=C=O | 3.86 ± 0.01 | 2.79 ± 0.01
C=NC(NC)OC | C=N/C=N/C.CO | 2.47 ± 0.02 | 0.60 ± 0.02
CO[C@H](C(C)C)[C@H]1CCNS1 | CC(C)=CC1CCNS1.CO | 3.18 ± 0.03 | 0.58 ± 0.03
COC1(O)C=NCS1 | CO.O=C1C=NCS1 | 1.72 ± 0.02 | 0.04 ± 0.02
COC1(O)C=NCS1 | CO.Oc1cncs1 | 2.73 ± 0.03 | 0.25 ± 0.02
C=NO[C@H](Cl)[C@H](O)OC | C=NOC(Cl)C=O.CO | 2.03 ± 0.03 | 0.78 ± 0.03